Isomers by computed energy, kcal/mol (gas phase, electronic energies; best shapes found; from a machine-learned potential)

isomer,energy
CN1C(=C=O)COC1(C)C#N,0
C=C(C#N)N(C)C(=C=O)CO,8 ± 1
CC(=C=N)N(C)C(=C=O)C=O,19 ± 1
C/N=C1/COC(C)=C=NC1=O,22 ± 1
C/N=C1\COC(C)=C=NC1=O,25 ± 1
C/N=C1/COC2(C)N=C2C1=O,30 ± 1
C=NC(C)(C#N)OCC#CO,33 ± 1
C=NC(=C=O)COC(C)=C=N,34 ± 1

isomer,energy
CC(=N)/C(C=O)=C/F,0
CC1=NC(O)/C1=C\F,18 ± 1
N=C1CC1(C=O)CF,23 ± 1

isomer,energy
CC(=O)C(=N)C(C)O,0
C=CC(NO)C(C)=O,45 ± 1
CC(=O)[C@H]1NO[C@@H]1C,50 ± 1
C/C(O)=C1\NOC1C,63 ± 1

isomer,energy
CC(C)C(=N)C(C)(F)Br,0
CC(C)C(=N)C(F)CBr,3 ± 1
CC(C)=C(N)C(F)CBr,5 ± 1
CC(C)/C(N)=C(\F)CBr,6 ± 1

isomer,energy
CCSC(/C=C(\C)O)B(C)O,0
CC[S+]1[BH-](CO)C1CC(C)=O,41 ± 1
CC[S+]1[BH-](CO)C1/C=C(\C)O,49 ± 1
C=C(O)/C=C/[BH-](CO)[SH+]CC,63 ± 1

isomer,energy
C/C=C1P=C/1OC,0
CC#CC(=P)OC,1 ± 1
COC1=CC(C)=P1,7 ± 1
COC1=C2C(C)P12,25 ± 1

isomer,energy
C[C@H]1NC2=NSC[C@H]21,0
C=C1/C(=[NH+]\[S-])NC1C,15 ± 2
C#CC(C)N/C=N/S,23 ± 2
C=C1[C@@H](C)N[C@H]1N=S,36 ± 2

isomer,energy
C[C@]12CCO[C@H](N1)OC2,0
CC1(CCO)COC=N1,1 ± 1
C[C@]1(CO)C[C@H](O)C=N1,4 ± 1
C/C(CCCO)=N/C=O,6 ± 1
[C-]#[N+]C(C)(CO)CCO,23 ± 1
CC1(CCO)CO[C]N1,31 ± 1

isomer,energy
C/C(N)=C(\S)C(N)C(C)C,0
CC(C)[C@H](N)C(=S)[C@@H](C)N,4 ± 1
CC(C)[C@H](N)[C@@]1(S)N[C@@H]1C,19 ± 1

isomer,energy
CNC/C(Br)=N/C(=O)C(C)F,0
C=C(Br)/N=C(/O)C(C)(F)NC,6 ± 1
CNC/C(Br)=N/C(O)=C(/C)F,17 ± 1
CNC/C(Br)=[NH+]/C([O-])=C(/C)F,44 ± 1